Loss of ethylene: 10 computed examples (electronic energies, gas phase; products apart; closed-shell steps only; ±2 kJ/mol)

(barrier, reaction energy; kJ/mol)
CCN=C=COCO → C=C.N#CCOCO: 164, -32
CCC(=O)C#CSC → C=C.CSC=C=C=O: 221, 109
C=C1CCNC1(P)CC → C=C.CC1=C(P)NCC1: 231, 89
C=NC(CC)(CC)CF → C=C.CC/C(CF)=N\C: 238, 102
C=CC(/N=C\O)C(C)=O → C=C.CC(=O)/C=N\C=O: 246, 104
C=CC(CC)COSC → C/C=C/COSC.C=C: 251, 106
CCOC(=S)CCN → C=C.NCCC(O)=S: 281, 77
CCO/C=C/PC → C=C.CP/C=C/O: 301, 80
CCSC(C)Cl → C=C.CC(S)Cl: 309, 113
C=CC(C)(O)/C(=C/O)CC → C=C.CC/C(=C\O)C(C)=O: 341, 17